Loss of methanethiol: 7 computed examples (gas phase, electronic energies; products apart; closed-shell steps only; from a machine-learned potential, ±2 kJ/mol)

(barrier, reaction energy; kJ/mol)
- CSCC(Br)C#N → C=C(Br)C#N.CS: 291, 102
- CSCC(C#N)CO → C=C(C#N)CO.CS: 288, 93
- C=C1OCN(C)CC1(O)SC → C=C1OCN(C)CC1=O.CS: 202, 39
- CNCC(C)P(N)SC → CNCC(C)P=N.CS: 240, 176
- CSCCC#N → C=CC#N.CS: 292, 97
- C=CCC(C)(Cl)SC → C=C/C=C(\C)Cl.CS: 295, 81
- C=CC(C)NCSC → C=CC(C)N=C.CS: 203, 75